[R]C1C=C(C)C1 (ring opening): computed barriers for 5 substituents R (gas phase, electronic energies; lowest routes found; from a machine-learned potential)

R = 2-hydroxyethyl: CC1=CC(CCO)C1 → C=C(C)/C=C/CCO

| R | barrier (kcal/mol) | reaction energy (kcal/mol) |
|---|---|---|
| phenyl | 29.9 ± 0.4 | -12.6 ± 0.4 |
| 4-(trifluoromethyl)phenyl | 30.4 ± 1.1 | -12.2 ± 1.1 |
| ethyl | 35.4 ± 0.3 | -10.2 ± 0.3 |
| 2-hydroxyethyl | 35.7 ± 0.3 | -10.3 ± 0.3 |
| H | 36.6 ± 0.4 | -10.0 ± 0.2 |